Isomers by computed energy, kcal/mol (electronic energies, gas phase; best shapes found)

| isomer | energy |
|---|---|
| C=C(CC)C(=N)C(C)C | 0.0 |
| CC(C)C(=N)C1(C)CC1 | 6.5 ± 0.6 |
| CCC1=C(C(C)C)NC1 | 18.2 ± 0.6 |

| isomer | energy |
|---|---|
| C/C(=C\Br)C(F)/C=C/C=O | 0.0 |
| C#CC[C@@H](F)[C@@H](C)C(=O)Br | 4.9 ± 0.7 |
| C/C(=C\Br)C(F)C=C=CO | 25.7 ± 0.7 |
| C[C@@H]1[C@H](F)C=C=CO[C@H]1Br | 30.9 ± 0.7 |

| isomer | energy |
|---|---|
| COC(=O)CCP(C)(C)=O | 0.0 |
| CO/C(O)=C/CP(C)(C)=O | 18.9 ± 0.7 |
| COC(=O)CC=P(C)(C)O | 33.2 ± 0.7 |
| COC1=CCP(C)(C)(O)O1 | 33.5 ± 0.7 |
| C=P1(C)CCC(O)(OC)O1 | 46.3 ± 0.7 |
| COC1(O)CC=P(C)(C)O1 | 55.1 ± 0.7 |

| isomer | energy |
|---|---|
| C/C=C(/C=O)C(C)C | 0.0 |
| C/C=C(/C)C(C)C=O | 4.3 ± 0.3 |
| C=C(CC)C(C)C=O | 4.9 ± 0.3 |
| C/C=C1/COCC1C | 7.2 ± 0.3 |

| isomer | energy |
|---|---|
| C[SiH]1CCC1=O | 0.0 |
| C[SiH]1CC[C]O1 | 11.5 ± 0.4 |
| CC[Si](C)=C=O | 11.6 ± 0.4 |

| isomer | energy |
|---|---|
| C[C@@H]1CS[C@]2(C=O)C[C@]12C | 0.0 |
| C=C1C/C(=C/O)SCC1C | 0.2 ± 0.7 |
| C[C@@H]1CS[C@@]2(C=O)C[C@@]12C | 1.1 ± 0.7 |
| C=C(C)C(=C)CC(=S)CO | 19.6 ± 0.7 |